Calculated relative energies of isomers, kcal/mol (electronic energies, gas phase; best shapes found; from a machine-learned potential)

CC[C@]1(C)NC[C@@H]1C=N  0
CCC1(C)NC/C1=C/N  3 ± 1
CC/C(C)=[NH+]/C/C=C\[NH-]  35 ± 1

---

CC1=CC(=O)C(C)=C1  0
C=C1C=CC(OC)=C1  18 ± 2
COC1=CC(C)=C=C1  83 ± 2
COC1=C=CC(C)=C1  85 ± 2
COC1=CC(C)C#C1  104 ± 2